Easiest reactions found, calculated (electronic energies, gas phase; relative to the pair in contact; products in contact; ±0.6 kcal/mol)

Start: CS/C=C\CCl.[CH2-]C#N

| product | barrier (kcal/mol) | reaction energy (kcal/mol) | kind |
|---|---|---|---|
| C=CC(CC#N)SC.[Cl-] | 3.9 | -47.0 |  |
| CC#N.CS/[C-]=C\CCl | 9.6 | 2.5 | hydrogen transfer between molecules |
| CC#N.CS/C=C\[CH-]Cl | 11.7 | -5.5 | hydrogen transfer between molecules |
| CC#N.[CH2-]S/C=C\CCl | 12.6 | 7.1 | hydrogen transfer between molecules |
| CCC#N.[S-]/C=C\CCl | 13.6 | -42.2 | substitution at carbon |
| CC#N.CS/C=[C-]\CCl | 16.3 | 8.6 | hydrogen transfer between molecules |

Start: C=[O+]C.C[Si](C)(C)/C=C/CCl

| product | barrier (kcal/mol) | reaction energy (kcal/mol) | kind |
|---|---|---|---|
| C=[O+]CC(CCl)C[Si](C)(C)C | 5.4 | -18.7 | addition |

Start: FC(F)(F)/C=C/CCl.[F-]

| product | barrier (kcal/mol) | reaction energy (kcal/mol) | kind |
|---|---|---|---|
| F.FC(F)(F)/C=C/[CH-]Cl | 0.4 | -0.8 | hydrogen transfer between molecules |
| FC/C=C/C(F)(F)F.[Cl-] | 6.5 | -26.0 | substitution at carbon |
| C=CC(F)C(F)(F)F.[Cl-] | 9.6 | -23.4 |  |
| F.FC(F)=C=CCCl.[F-] | 33.4 | 13.8 | loss of hydrogen fluoride |

Start: C[S-].N#C/C=C/CCl

| product | barrier (kcal/mol) | reaction energy (kcal/mol) | kind |
|---|---|---|---|
| CS.N#C[CH-]/C=C/Cl | 11.8 | 7.0 | hydrogen transfer between molecules |